C=NCc1ccc(C#N)cc1 with 5 partners: lowest calculated barriers found (electronic energies, gas phase; relative to separate molecules; closed-shell steps only; from a machine-learned potential, ±0.8 kcal/mol)

| partner | products | barrier (kcal/mol) | reaction energy (kcal/mol) |
|---|---|---|---|
| hydrogen sulfide | N#Cc1ccc(CNCS)cc1 | 27.3 | -17.9 |
| hydrogen bromide | C=NCc1ccc(C(=N)Br)cc1 | 29.0 | -5.4 |
| hydrogen chloride | C=NCc1ccc(C(=N)Cl)cc1 | 35.3 | -4.3 |
| furan | N#Cc1ccc(/C=N/CC2C=COC2)cc1 | 38.3 | -13.1 |
| water | C=NCc1ccc(C(=N)O)cc1 | 55.5 | -9.0 |